Partners for O/C=C\[SiH3]: lowest calculated barriers found (electronic energies, gas phase; reactants and products apart; closed-shell steps only; ±2 kJ/mol)

- dimethylborane → CB(C)C([SiH3])CO (barrier 4 kJ/mol, reaction energy -125 kJ/mol)
- N,N-dimethylvinylamine → C[C@H]([C@H]([SiH3])C=O)N(C)C (barrier 61 kJ/mol, reaction energy -115 kJ/mol)
- imidazole → O=CC([SiH3])C1NC=CN1 (barrier 94 kJ/mol, reaction energy 22 kJ/mol)
- hydrogen fluoride → O/C=C\[SiH2]F.[H][H] (barrier 113 kJ/mol, reaction energy -118 kJ/mol)
- dimethylamine → CN(C)C(O)C[SiH3] (barrier 162 kJ/mol, reaction energy -85 kJ/mol)
- hydrazine → NN[SiH2]/C=C\O.[H][H] (barrier 178 kJ/mol, reaction energy -49 kJ/mol)
- trimethylphosphine → C.CP(C)O/C=C\[SiH3] (barrier 295 kJ/mol, reaction energy -42 kJ/mol)